[1,3] shift of a group, calculated (electronic energies, gas phase; closed-shell steps only)

reaction energy, barrier in kcal/mol
- O=C(S)CB(O)O → C=C(S)OB(O)O: -3 ± 1, 35 ± 1
- COC1=C(F)OC(Cl)C1 → CO[C@]1(C(=O)F)C[C@@H]1Cl: -9 ± 1, 47 ± 2
- FC(=S)C1CC1 → FC1=CCCS1: -11 ± 1, 52 ± 2
- COC1=C(F)CCCO1 → CC1(F)CCCOC1=O: -37 ± 1, 52 ± 2
- O=C=C=CCCl → C=CC(Cl)=C=O: -10 ± 1, 55 ± 2
- CCC1=NC(OC)=CCC1 → CCC1=NC(=O)C(C)CC1: -24 ± 1, 73 ± 1